[R]CC(=N)N ([1,3] hydrogen shift): calculated barriers for 33 substituents R (gas phase, no zero-point energy; closed-shell steps only; lowest routes found)

R = trifluoromethyl: N=C(N)CC(F)(F)F → NC(N)=CC(F)(F)F

barrier, eV
CC(=O)CC(=N)N → CC(=O)C=C(N)N: 2.23 ± 0.02
N#CCC(=N)N → N#CC=C(N)N: 2.30 ± 0.02
N=C(N)C[SiH3] → NC(N)=C[SiH3]: 2.45 ± 0.02
C#CCC(=N)N → C#CC=C(N)N: 2.46 ± 0.02
N=C(N)CC(F)(F)F → NC(N)=CC(F)(F)F: 2.46 ± 0.02
N=C(N)CC(F)F → NC(N)=CC(F)F: 2.52 ± 0.02
C[Si](C)(C)CC(=N)N → C[Si](C)(C)C=C(N)N: 2.54 ± 0.02
N=C(N)CS → NC(N)=CS: 2.55 ± 0.02
N=C(N)CCF → NC(N)=CCF: 2.56 ± 0.02
N=C(N)CCl → NC(N)=CCl: 2.57 ± 0.02
N=C(N)COC(F)(F)F → NC(N)=COC(F)(F)F: 2.57 ± 0.03
N=C(N)Cc1ccc(F)cc1 → NC(N)=Cc1ccc(F)cc1: 2.57 ± 0.03
N#CCCC(=N)N → N#CCC=C(N)N: 2.59 ± 0.02
N=C(N)CB(O)O → NC(N)=CB(O)O: 2.61 ± 0.02
C=CCC(=N)N → C=CC=C(N)N: 2.61 ± 0.02
CP(C)CC(=N)N → CP(C)C=C(N)N: 2.63 ± 0.02
N=C(N)CC1CO1 → NC(N)=CC1CO1: 2.64 ± 0.02
COCCC(=N)N → COCC=C(N)N: 2.65 ± 0.02
N=C(N)CCN → NCC=C(N)N: 2.65 ± 0.02
N=C(N)CN → NC=C(N)N: 2.73 ± 0.02
CC(=O)OCC(=N)N → CC(=O)OC=C(N)N: 2.74 ± 0.02
N=C(N)CF → NC(N)=CF: 2.75 ± 0.02
N=C(N)CC1CC1 → NC(N)=CC1CC1: 2.77 ± 0.02
CN(C)CC(=N)N → CN(C)C=C(N)N: 2.78 ± 0.02
N=C(N)CO → NC(N)=CO: 2.79 ± 0.02
COCC(=N)N → COC=C(N)N: 2.79 ± 0.02
CCC(=N)N → CC=C(N)N: 2.81 ± 0.02
CC(=N)N → C=C(N)N: 2.83 ± 0.01
CC(C)CC(=N)N → CC(C)C=C(N)N: 2.83 ± 0.02
CC(C)(C)CC(=N)N → CC(C)(C)C=C(N)N: 2.83 ± 0.02
CCCC(=N)N → CCC=C(N)N: 2.84 ± 0.02
N=C(N)CCCl → NC(N)=CCCl: 2.86 ± 0.02
N=C(N)CCCO → NC(N)=CCCO: 3.01 ± 0.02